Computed reactions, easiest found (gas phase, electronic energies; relative to separate molecules; products apart, ions in contact; closed-shell steps only; ±3 kJ/mol)

Reactions of CC#CNC#N.CSCC(=O)S
* CSCC(O)(S)C(C)=C=NC#N, activation energy 96 kJ/mol; energy change -72 kJ/mol  (addition)
* C/C=C(\NC#N)OC(=S)CSC, activation energy 96 kJ/mol; energy change -127 kJ/mol  (addition)
* CC#CNC(=N)O/C(S)=C/SC, activation energy 136 kJ/mol; energy change -15 kJ/mol  (addition)
* CC=C=NC#N.CSCC(=O)S, activation energy 137 kJ/mol; energy change -47 kJ/mol
* CC#CN(C#N)C(O)(S)CSC, activation energy 144 kJ/mol; energy change -8 kJ/mol  (addition)
* CS/C=C(\S)O/C(C)=C/NC#N, activation energy 164 kJ/mol; energy change -70 kJ/mol  (addition)

Reactions of C=C=NO/C(C)=N\C=C
* C=C1CC=[N+]=C(C)O[N-]1, activation energy 113 kJ/mol; energy change 36 kJ/mol  (ring closure (ring of 7))

Reactions of Cc1cc(C=O)c[nH]1
* CC1=NCC(C=O)=C1, activation energy 215 kJ/mol; energy change 62 kJ/mol  ([1,5] hydrogen shift)
* CC1=CC(C=O)=[C-][NH2+]1, activation energy 375 kJ/mol; energy change 305 kJ/mol  ([1,2] hydrogen shift)
* C=C=C/C(C=O)=C\N, activation energy 404 kJ/mol; energy change 180 kJ/mol

Reactions of C[C@@H](Cl)C/C=C(\N)[C@H](C)N=N
* C/C=C(\N)CCC(C)Cl.N#N, activation energy 56 kJ/mol; energy change -216 kJ/mol  (loss of nitrogen)
* C=CC(=N)C(C)N=N.CCCl, activation energy 314 kJ/mol; energy change 106 kJ/mol
* C[C@@H](Cl)CCC(=N)[C@H](C)N=N, activation energy 347 kJ/mol; energy change 18 kJ/mol

Reactions of C[SiH2]CC(N)(O)CF
* C[SiH2]CC(=O)CF.N, activation energy 173 kJ/mol; energy change 43 kJ/mol  (loss of ammonia)
* C[SiH2]CC(=N)CF.O, activation energy 209 kJ/mol; energy change 51 kJ/mol  (loss of water)
* C[SiH2]/C=C(/N)CF.O, activation energy 239 kJ/mol; energy change 62 kJ/mol  (loss of water)
* C[SiH2]C/C(N)=C/F.O, activation energy 242 kJ/mol; energy change 65 kJ/mol  (loss of water)
* C[SiH2]/C=C(\O)CF.N, activation energy 274 kJ/mol; energy change 76 kJ/mol  (loss of ammonia)
* C[Si@H]1C[C@@](O)(CF)N1.[H][H], activation energy 277 kJ/mol; energy change 55 kJ/mol  (loss of hydrogen)
* C[SiH2]CC([NH3+])(O)[CH-]F, activation energy 305 kJ/mol; energy change 275 kJ/mol  ([1,3] hydrogen shift)
* C[SiH2]C.N=C(O)CF, activation energy 408 kJ/mol; energy change 42 kJ/mol

Reactions of C=CC(S)/C(NN=C)=C(\C)O
* C#N.C=C[C@H](S)C(=N)[C@H](C)O, activation energy 169 kJ/mol; energy change -56 kJ/mol  (loss of hydrogen cyanide)
* C=CC(S)C(=N)C(C)=O.C=N, activation energy 181 kJ/mol; energy change -28 kJ/mol

Reactions of COC(Cl)C#CC(C)(C)F
* COC=C=C(Cl)C(C)(C)F, activation energy 172 kJ/mol; energy change -12 kJ/mol  ([1,3] shift of a group)
* C=O.CC(C)(F)C=C=CCl, activation energy 212 kJ/mol; energy change 43 kJ/mol  (loss of formaldehyde)
* C=C(C)C#CC(Cl)OC.F, activation energy 251 kJ/mol; energy change 54 kJ/mol  (loss of hydrogen fluoride)
* CC(C)(F)C1COC=C1Cl, activation energy 262 kJ/mol; energy change -145 kJ/mol
* COC(Cl)C(F)=C=C(C)C, activation energy 266 kJ/mol; energy change 6 kJ/mol  ([1,3] shift of a group)
* COC(Cl)=C=C=C(C)C.F, activation energy 291 kJ/mol; energy change 85 kJ/mol  (loss of hydrogen fluoride)
* CC(C)(F)C#CC=O.CCl, activation energy 301 kJ/mol; energy change 23 kJ/mol  (loss of chloromethane)

Reactions of CC(=O)[NH+]=C=C[N+](=O)[O-]
* CC(=O)O[N+](=O)C=C=N, activation energy 9 kJ/mol; energy change -81 kJ/mol  ([1,5] shift of a group)
* CC#[O+].N#C/C=[N+](/[O-])O, activation energy 144 kJ/mol; energy change -88 kJ/mol
* CC(=[OH+])N=C=C[N+](=O)[O-], activation energy 147 kJ/mol; energy change -18 kJ/mol  ([1,3] hydrogen shift)